Calculated reaction energies (gas phase, electronic energies; relative to separate molecules; products apart, ions in contact; closed-shell steps only; machine-learned potential, ±0.6 kcal/mol)

C=CC=C.C=NCF
  FCN1CC=CCC1   energy change -35.4 kcal/mol  ([4+2] cycloaddition)
  C=CCCC/N=C\F   energy change -26.6 kcal/mol  (addition)
  C=CC(C)C/N=C\F   energy change -27.3 kcal/mol  (addition)
  C/C=C\C/C=N/CF   energy change -25.5 kcal/mol  (addition)

C=C(C)C1CC[C+](C)C1
  CC1=CCC([C+](C)C)C1   energy change -6.4 kcal/mol  ([1,5] hydrogen shift)
  [CH2+]/C(C)=C1\CCC(C)C1   energy change -8.5 kcal/mol
  [CH2+]/C(C)=C1/CCC(C)C1   energy change -8.7 kcal/mol  (hydrogen shift)
  C[C+]1CC[C@@H]2CC[C@H]1C2   energy change -19.3 kcal/mol
  C[C+]1C[C@@H]2CC[C@@]1(C)C2   energy change -21.4 kcal/mol
  C=C(C)CC/C=C(\[CH2+])C   energy change 22.1 kcal/mol  (ring opening)
  [CH2+][C@]1(C)[C@@H]2C[C@@H](C)C[C@@H]21   energy change 4.7 kcal/mol
  C[C+]1CC[C@@]2(C)CC[C@@H]12   energy change -2.4 kcal/mol

C#CCC(C)(O)C[SiH3]
  C=C1CC(C)(O)C[SiH2]1   energy change -32.9 kcal/mol
  C/C(O)=C/[SiH3].C=C=C   energy change 19.0 kcal/mol
  C=C1CC(C)(C[SiH3])O1   energy change -9.3 kcal/mol
  C#CC.CC(=O)C[SiH3]   energy change 9.2 kcal/mol
  C.C#CCC(=O)C[SiH3]   energy change 9.4 kcal/mol  (loss of methane)
  C#CCC(C)=O.C[SiH3]   energy change 10.8 kcal/mol

CC(=O)NC1CC[C+](C)C1
  C=CCCC/C=[NH+]/C(C)=O   energy change 0.3 kcal/mol
  C.C[C+]1CCC(N=C=O)C1   energy change 17.6 kcal/mol  (loss of methane)

C=NCC(C)(C)C
  C=C(C)C.C=NC   energy change 24.7 kcal/mol
  C/N=C/C(C)(C)C   energy change -3.4 kcal/mol  ([1,3] hydrogen shift)
  CC1(C)CC=NC1.[H][H]   energy change 14.4 kcal/mol  (loss of hydrogen)

C=NCOC(C)=O.CO
  C=NCO.COC(C)=O   energy change -1.3 kcal/mol
  COCNCOC(C)=O   energy change -15.2 kcal/mol  (addition)
  CC(=O)OCN(C)CO   energy change -20.2 kcal/mol  (addition)
  C.C=NCOC(=O)OC   energy change -7.4 kcal/mol